Calculated relative energies of isomers, kJ/mol (gas phase, electronic energies; best shapes found; ±3 kJ/mol)

| isomer | energy |
|---|---|
| COCC1(C)NCC=C1O | 0 |
| C=C[C@@]1(O)N[C@]1(C)COC | 93 |
| C=C=C(O)C(C)(N)COC | 109 |

| isomer | energy |
|---|---|
| CN(CC(F)F)C(=O)CBr | 0 |
| CN(CC(F)F)/C(O)=C\Br | 115 |
| CN1[C@@H](C(F)F)[C@@]1(O)CBr | 127 |

| isomer | energy |
|---|---|
| C=CCN(C)C(=O)CC#CC | 0 |
| C=CCO/C(CC#CC)=N\C | 91 |
| C=C=C1CC1(O)N(C)CC=C | 196 |
| C=CCN(C)C1C=C=C(C)O1 | 238 |

| isomer | energy |
|---|---|
| NC(=O)C1=CCCS1(=O)=O | 0 |
| N=C(O)C1=CCCS1(=O)=O | 56 |
| N/C(O)=C1/C=CCS1(=O)=O | 74 |
| NC(=O)C1=S(=O)(O)CC=C1 | 162 |
| NC(=O)C1=CCC=S1(=O)O | 186 |